Calculated relative energies of isomers, kcal/mol (gas phase, no zero-point energy; best shapes found; ±0.6 kcal/mol)

CO[C@]1(N)C[C@@H](O)[C@H](C)O1  0
CCOC(N)(CC=O)OC  11
CCO[C@]1(OC)C[C@H](O)N1  21

C=C/C(F)=C/Cl  0
FC1=CCC1Cl  8
F/C=C1/CC1Cl  23
F[C@]1(Cl)[C@H]2C[C@H]21  26
FC(Cl)C1=CC1  35

CCC1=CCCNC1=N  0
C=NC(=N)C1CCCC1  13
CC/C=C/CCN=C=N  23
C=CC(CC)C(=N)N=C  29

CC1CCC(N)=C1N  0
C/C=C(/N)C(=N)CC  13
C=C/C(N)=C(/N)CC  13
C/C=C(N)/C(N)=C\C  14
CCC1(N)CC=C1N  23
C=C[C-](N)/C([NH3+])=C/C  69
C=[C-]/C([NH3+])=C(/N)CC  86